Calculated reactions and barriers (electronic energies, gas phase; reactants and products apart; closed-shell steps only; machine-learned potential)

CC([O:3][CH:1](CC=O)[OH:2])=[O:4]>>CC(=[O:3])[OH:4].O=CC[CH:1]=[O:2]
broken C1–O3, O2–H5; formed O4–H5
energy change 15.5 ± 0.4 kcal/mol, Ea = 21.7 ± 0.4 kcal/mol

CC(=O)O[CH:1]([OH:2])[CH2:3]C=[O:4]>>C(=[CH2:3])[OH:4].CC(=O)O[CH:1]=[O:2]
broken C1–C3, O2–H5; formed O4–H5
energy change 24.7 ± 0.4 kcal/mol, Ea = 38.5 ± 0.4 kcal/mol

CC(=O)OC(C[CH:2]=[O:3])[OH:1]>>CC(=O)O[C@@H]1C[C@H:2]([OH:3])[O:1]1
broken O1–H4; formed O1–C2, O3–H4
energy change 14.4 ± 0.4 kcal/mol, Ea = 57.8 ± 0.4 kcal/mol

S=C=N[C@H]1[C@@H:2]([OH:1])[O:3]1>>S=C=NC([CH:2]=[O:1])[OH:3]
broken O1–H4, C2–O3; formed O3–H4
energy change -15.7 ± 0.5 kcal/mol, Ea = 36.5 ± 0.5 kcal/mol

CC(=O)S/C(=N/C=[NH:2])[NH2:1]>>CC(=O)SC(/N=C\[NH2:2])=[NH:1]
broken N1–H3; formed N2–H3
energy change -6.3 ± 0.6 kcal/mol, Ea = 34.0 ± 0.6 kcal/mol

N=C/[N:4]=C(\N)[S:3][C:2](=O)[CH3:1]>>N=C[NH:4]C(N)=[S:3].O=[C:2]=[CH2:1]
broken C1–H5, C2–S3; formed N4–H5
energy change 13.3 ± 0.6 kcal/mol, Ea = 34.4 ± 0.6 kcal/mol

C([CH2:3][CH:1](C1CCC1)[OH:2])=[O:4]>>C(=[CH2:3])[OH:4].C1CC([CH:1]=[O:2])C1
broken C1–C3, O2–H5; formed O4–H5
energy change 23.6 ± 0.4 kcal/mol, Ea = 40.4 ± 0.4 kcal/mol

OC(C1CCC1)[CH2:1]C=[O:2]>>OC(C1CCC1)/[CH:1]=C\[OH:2]
broken C1–H3; formed O2–H3
energy change 10.8 ± 0.4 kcal/mol, Ea = 72.9 ± 0.4 kcal/mol

O=CC[CH:1]([OH:2])[CH:3]1CCC1>>C1C[CH2:3]C1.O=CC[CH:1]=[O:2]
broken C1–C3, O2–H4; formed C3–H4
energy change 19.8 ± 0.4 kcal/mol, Ea = 95.4 ± 0.4 kcal/mol

C1CC12C[O:3][CH2:1][NH:2]2>>C1CC1(C[OH:3])[N:2]=[CH2:1]
broken C1–O3, N2–H4; formed O3–H4
energy change 6.5 ± 0.5 kcal/mol, Ea = 67.2 ± 0.5 kcal/mol

C1O[CH2:1]N[C:2]12C[CH2:3]2>>C1O[CH:1]=[NH+][C-:2]1C[CH3:3]
broken C1–H4, C2–C3; formed C3–H4
energy change 26.0 ± 0.5 kcal/mol, Ea = 70.6 ± 0.5 kcal/mol

C1OC[NH:1]C12C[CH2:2]2>>C1OC[NH2+:1]C12C[CH-:2]2
broken C2–H3; formed N1–H3
energy change 71.7 ± 0.5 kcal/mol, Ea = 74.7 ± 0.5 kcal/mol

C1[C:1]2(NC[O:4][CH2:3]2)[CH2:2]1>>C1[C:1](=[CH2:3])NC[O:4][CH2:2]1
broken C1–C2, C3–O4; formed C2–O4
energy change -12.8 ± 0.5 kcal/mol, Ea = 80.6 ± 0.5 kcal/mol

C1OC[C:2]2(C[CH2:3]2)[NH:1]1>>C1OC[C:2](C[CH3:3])=[N:1]1
broken N1–H4, C2–C3; formed C3–H4
energy change -20.4 ± 0.5 kcal/mol, Ea = 81.9 ± 0.5 kcal/mol

C1C[C:3]12[NH:2][CH2:1][O:5][CH2:4]2>>C1C[CH:3]1[N:2]=[CH2:1].[CH2:4]=[O:5]
broken C1–O5, N2–H6, C3–C4; formed C3–H6
energy change 26.6 ± 0.5 kcal/mol, Ea = 103.2 ± 0.5 kcal/mol

C1CS[C:2](=[S:1])N1.S[C:4]#C[OH:3]>>S[C:4](=C=[O:3])[C:2]1([SH:1])NCCS1
broken O3–H5; formed S1–H5, C2–C4
energy change -30.1 ± 0.7 kcal/mol, Ea = 7.6 ± 0.7 kcal/mol

C1C[NH:2]C(=[S:1])S1.OC#C[SH:3]>>C1C[N:2]=C([SH:1])S1.OC#C[SH:3]
broken N2–H4, S3–H5; formed S1–H5, H4–S3
energy change 9.3 ± 0.7 kcal/mol, Ea = 11.6 ± 0.7 kcal/mol

C1CS[C:2](=[S:1])N1.SC#C[OH:3]>>SC#C[O:3][C:2]1([SH:1])NCCS1
broken O3–H4; formed S1–H4, C2–O3
energy change 6.3 ± 0.7 kcal/mol, Ea = 19.1 ± 0.7 kcal/mol

C1CS[C:2](=[S:1])N1.OC#C[SH:3]>>OC#C[S:3][C:2]1([SH:1])NCCS1
broken S3–H4; formed S1–H4, C2–S3
energy change 0.2 ± 0.7 kcal/mol, Ea = 26.5 ± 0.7 kcal/mol

FC(F)(F)O[CH:1]([OH:2])[CH2:3]C=[O:4]>>C(=[CH2:3])[OH:4].FC(F)(F)O[CH:1]=[O:2]
broken C1–C3, O2–H5; formed O4–H5
energy change 18.7 ± 0.7 kcal/mol, Ea = 38.8 ± 0.7 kcal/mol

O=CC[CH:1]([OH:2])[O:3]C(F)(F)F>>FC(F)(F)[OH:3].O=CC[CH:1]=[O:2]
broken C1–O3, O2–H4; formed O3–H4
energy change 13.5 ± 0.7 kcal/mol, Ea = 45.2 ± 0.7 kcal/mol

O=C[CH2:2][CH:1](O)[O:3]C(F)(F)F>>FC(F)(F)[OH:3].O=C/[CH:2]=[CH:1]\O
broken C1–O3, C2–H4; formed O3–H4
energy change 16.4 ± 0.7 kcal/mol, Ea = 51.4 ± 0.7 kcal/mol

O=C[CH2:2][CH:1](O)[O:3]C(F)(F)F>>FC(F)(F)[OH:3].O=C/[CH:2]=[CH:1]/O
broken C1–O3, C2–H4; formed O3–H4
energy change 13.6 ± 0.7 kcal/mol, Ea = 52.6 ± 0.7 kcal/mol

O=C[CH2:3][CH:1](OC(F)(F)F)[OH:2]>>O=C/[CH:3]=[CH:1]/OC(F)(F)F.[OH2:2]
broken C1–O2, C3–H4; formed O2–H4
energy change 18.1 ± 0.7 kcal/mol, Ea = 68.8 ± 0.7 kcal/mol

OC(OC(F)(F)F)[CH2:1]C=[O:2]>>OC(OC(F)(F)F)/[CH:1]=C/[OH:2]
broken C1–H3; formed O2–H3
energy change 9.4 ± 0.7 kcal/mol, Ea = 70.0 ± 0.7 kcal/mol

CC[C@H:1]1[CH2:2][C@H:3](OC)[O:4]1>>CC[CH:1]=[O:4].CO[CH:3]=[CH2:2]
broken C1–C2, C3–O4
energy change 11.6 ± 0.3 kcal/mol, Ea = 54.4 ± 0.3 kcal/mol

CC[C@H:1]1[CH2:2][C@H:3](OC)[O:4]1>>CC[CH:1]=[CH2:2].CO[CH:3]=[O:4]
broken C1–O4, C2–C3
energy change -4.2 ± 0.3 kcal/mol, Ea = 59.8 ± 0.4 kcal/mol

CO[C@H]1C[C@H:2]([CH2:1]C)[O:3]1>>COC(C/[CH:2]=[CH:1]/C)[OH:3]
broken C1–H4, C2–O3; formed O3–H4
energy change -8.7 ± 0.3 kcal/mol, Ea = 62.3 ± 0.3 kcal/mol

CC[C@@H]1O[C@@H:2]([O:3]C)[CH2:1]1>>CCC1O[CH:2]=[CH:1]1.C[OH:3]
broken C1–H4, C2–O3; formed O3–H4
energy change 30.8 ± 0.3 kcal/mol, Ea = 73.0 ± 0.3 kcal/mol

CC[C@H]1C[C@H:1]([O:2][CH3:3])[O:4]1>>CCC(C[CH:1]=[O:2])[O:4][CH3:3]
broken C1–O4, O2–C3; formed C3–O4
energy change -9.0 ± 0.3 kcal/mol, Ea = 73.4 ± 0.3 kcal/mol